Computed reactions, easiest found (gas phase, electronic energies; reactants and products apart; closed-shell steps only)

product, barrier, reaction energy (kcal/mol)

Reactions of C/C(=N/O)C(C)F
C/C=C(/C)N=O.F	50.4 ± 0.5	26.3 ± 0.5  (loss of hydrogen fluoride)
C/C(=[NH+]/[O-])C(C)F	55.7 ± 0.5	10.5 ± 0.5  ([1,2] hydrogen shift)
C=C/C(C)=N\O.F	62.1 ± 0.5	12.9 ± 0.5  (loss of hydrogen fluoride)
C=C(NO)C(C)F	70.3 ± 0.5	14.3 ± 0.5  ([1,3] hydrogen shift)
C/C(F)=C(/C)N=O.[H][H]	76.9 ± 0.5	45.5 ± 0.5  (loss of hydrogen)
C.C/C(=C\F)N=O	80.2 ± 0.5	36.1 ± 0.5  (loss of methane)
Reactions of N[C@@]1(C(=O)Cl)N[C@H]1S
N/C(NC=S)=C(/O)Cl	31.6 ± 2.1	-9.8 ± 0.6
NC(N)(C=S)C(=O)Cl	32.7 ± 0.6	-9.4 ± 0.6
NC1(C(=O)Cl)C=N1.S	68.3 ± 0.6	26.8 ± 0.6  (loss of hydrogen sulfide)
Reactions of CP1(=[B-](O)C2=P[NH+]=C2)CCCN1
CP1(/[B-](O)=C2\C3N=[PH]23)=[NH+]CCC1	33.3 ± 0.9	-11.6 ± 0.8
Reactions of CC(=O)COC(=O)CC(=O)N=[N+]=[N-]
CC(=O)COC(=O)CN=C=O.N#N	28.7 ± 0.9	-54.5 ± 0.9  (loss of nitrogen)
CC(=O)COC(=O)C=C=O.[N-]=[N+]=N	58.0 ± 0.9	27.9 ± 0.9
CC(=O)CO.[N-]=[N+]=NC(=O)C=C=O	71.9 ± 0.9	29.7 ± 0.9
Reactions of C=C/C=C/OC.COC(=O)CSC
COC/C=C\CCOC(=O)CSC	62.4 ± 2.2	-18.3 ± 0.9  (addition)
C=C=C[C@@H](OC)[C@@](O)(CSC)OC	68.7 ± 0.9	18.8 ± 0.9  (addition)
CO/C=C/CCCOC(=O)CSC	96.3 ± 1.0	-18.9 ± 0.9  (addition)
Reactions of CC(=O)OC[SiH3].CN
CNC(C)(O)OC[SiH3]	39.0 ± 0.6	3.9 ± 0.6  (addition)
CNC.OC[SiH3].[C-]#[O+]	101.9 ± 0.6	27.6 ± 0.6  (loss of carbon monoxide)